[R]C1CSCS1: calculated barriers for 7 substituents R (gas phase, electronic energies; closed-shell steps only; lowest routes found)

R = methoxymethyl: COCC1CSCS1 → COCC(C=S)SC

| R | barrier (kcal/mol) | reaction energy (kcal/mol) |
|---|---|---|
| cyclobutyl | 76.8 ± 2.1 | 17.0 ± 0.6 |
| methoxymethyl | 77.5 ± 2.1 | 18.6 ± 0.6 |
| 4-pyridyl | 81.1 ± 2.1 | 16.4 ± 0.8 |
| dimethylphosphino | 75.4 ± 2.1 | 15.1 ± 0.6 |
| ethyl | 77.0 ± 2.1 | 15.3 ± 0.5 |
| acetyl | 80.5 ± 2.1 | 17.0 ± 0.6 |
| 4-fluorophenyl | 80.7 ± 2.2 | 16.0 ± 0.8 |